Computed reactions, easiest found (gas phase, electronic energies; products apart; closed-shell steps only; machine-learned potential)

**CC(=O)Nc1cnco1**

| product | reaction energy (kcal/mol) | barrier (kcal/mol) |
|---|---|---|
| C/C(O)=N\c1cnco1 | 8.6 ± 0.6 | 42.8 ± 0.6 |
| CC(=O)Nc1c[nH+][c-]o1 | 27.8 ± 0.6 | 77.4 ± 0.6 |
| C=C=O.Nc1cnco1 | 38.2 ± 0.6 | 79.2 ± 0.6 |
| CC(=O)/N=C1/CN=CO1 | 10.6 ± 0.6 | 83.8 ± 0.6 |
| C.O=C=Nc1cnco1 | 16.1 ± 0.6 | 86.2 ± 0.6 |
| CC(=O)/N=C1/C=NCO1 | 13.1 ± 0.6 | 107.3 ± 0.6 |

* * *

**CC(=O)CC(C)P(=O)(O)O**

| product | reaction energy (kcal/mol) | barrier (kcal/mol) |
|---|---|---|
| CC1CC(C)(O)OP1(=O)O | 1.8 ± 0.7 | 24.8 ± 0.7 |
| C/C(O)=C/C(C)P(=O)(O)O | 8.2 ± 0.7 | 34.3 ± 0.7 |
| C=C(O)CC(C)P(=O)(O)O | 14.2 ± 0.7 | 39.1 ± 0.7 |
| CC1=P(O)(O)OC(C)(O)C1 | 47.7 ± 0.7 | 61.2 ± 0.7 |
| CC1CC(=O)CP1(O)(O)O | 36.3 ± 0.7 | 62.8 ± 0.7 |
| C.CC1CC(=O)OP1(=O)O | 7.2 ± 0.7 | 71.2 ± 0.7 |
| CC(=O)CC1CP1(O)(O)O | 60.9 ± 0.7 | 75.1 ± 0.7 |
| CCCC(C)=O.O=P(=O)O | 45.8 ± 0.7 | 76.4 ± 0.7 |

* * *

**O=C(O)Cc1cnco1**

| product | reaction energy (kcal/mol) | barrier (kcal/mol) |
|---|---|---|
| C=C1CN=CO1.O=C=O | 7.8 ± 0.6 | 46.8 ± 0.6 |
| O=C([O-])CC1C=[N+]=CO1 | 64.6 ± 0.6 | 65.9 ± 0.6 |
| [O-]/C(O)=C\C1C=[N+]=CO1 | 71.1 ± 2.1 | 72.2 ± 0.6 |
| O.O=C=Cc1cnco1 | 35.0 ± 0.6 | 75.4 ± 0.6 |
| Cc1cnco1.O=C=O | -8.0 ± 0.6 | 76.1 ± 0.6 |

* * *

**CCC1(C)COCO1**

| product | reaction energy (kcal/mol) | barrier (kcal/mol) |
|---|---|---|
| C/C=C(\C)COCO | 10.9 ± 0.3 | 65.6 ± 0.3 |
| C/C=C(/C)COCO | 11.1 ± 0.3 | 65.6 ± 0.3 |
| C=C(CC)COCO | 12.0 ± 0.3 | 66.5 ± 0.3 |
| [CH]OC(C)(CC)CO | 55.7 ± 0.3 | 72.7 ± 0.3 |
| CC/C(C)=C\OCO | 8.4 ± 0.3 | 75.9 ± 0.3 |
| CC/C(C)=C/OCO | 9.4 ± 0.3 | 78.4 ± 0.3 |
| CCC(C)(C)OC=O | -17.9 ± 0.3 | 86.9 ± 2.0 |
| CCC(C)COC=O | -14.5 ± 0.3 | 87.0 ± 2.0 |
| C=C(CC)OCOC | 18.2 ± 0.3 | 112.5 ± 0.3 |